Dissociation: 5 computed examples (gas phase, no zero-point energy)

(barrier; eV)
C=C[C@@H](Br)[C@@](C)(CCl)SSN → C=C[C@@H](Br)[C@](C)([S-])CCl.[NH2+]=S: 2.30 ± 0.09
CC1(Cl)CNCCN1 → CC1=[NH+]CCNC1.[Cl-]: 0.75 ± 0.02
CC(NCO)SC(F)F → C/C=[NH+]/CO.FC(F)[S-]: 1.33 ± 0.03
CC[C@@]1(C)[C@H]2C[C@H]2[C@@]1(N)Br → CC[C@]1(C)C(=[NH2+])[C@@H]2C[C@@H]21.[Br-]: 0.63 ± 0.03
C=CO[B-](O)(O)CS(=O)(=O)Cl → C=COB(O)O.C=S(=O)([O-])Cl: 0.77 ± 0.03